Calculated barriers for different R in [R]CB(C)C (loss of methane) (gas phase, electronic energies; products apart; closed-shell steps only; lowest routes found; ±0.4 kcal/mol)

R = hydroxy: CB(C)CO → C.CB=CO

| R | barrier (kcal/mol) | reaction energy (kcal/mol) |
|---|---|---|
| ethyl | 62.6 | +44.5 |
| chloro | 61.2 | +49.0 |
| hydroxy | 57.8 | +53.1 |
| silyl | 65.8 | +38.0 |
| difluoromethyl | 64.7 | +45.5 |